Calculated reactions, lowest barriers found (electronic energies, gas phase; reactants and products apart; closed-shell steps only)

Start: C=C=N[C@@H]1C[C@@H]1S

| product | reaction energy (kcal/mol) | barrier (kcal/mol) |
|---|---|---|
| C=C=NCCC=S | -8.6 ± 0.5 | 56.8 ± 2.1 |

---

Start: N1O[C@@H]2O[C@H]1O[SiH2]2

| product | reaction energy (kcal/mol) | barrier (kcal/mol) |
|---|---|---|
| O=CNO[SiH2]C=O | -4.3 ± 0.5 | 23.1 ± 0.5 |
| O[SiH2]C1OC=NO1 | -12.1 ± 0.5 | 37.7 ± 0.5 |
| NC(=O)O[SiH2]C=O | -64.4 ± 0.5 | 53.1 ± 0.5 |
| NOC1OC=[O+][SiH-]1 | 29.8 ± 0.5 | 61.0 ± 0.5 |
| ONC1OC=[SiH]O1 | 33.7 ± 0.5 | 67.6 ± 2.1 |

---

Start: C=C1CCOCC1=S

| product | reaction energy (kcal/mol) | barrier (kcal/mol) |
|---|---|---|
| C1CC2=C(CO1)SC2 | 5.2 ± 0.6 | 32.2 ± 0.6 |
| C=C1CCOC=C1S | -5.9 ± 0.6 | 53.1 ± 0.6 |
| C=C(S)C(=C)CC=O | 3.0 ± 0.6 | 59.4 ± 0.6 |

---

Start: C/C([SiH3])=C(/Br)OC(=N)N

| product | reaction energy (kcal/mol) | barrier (kcal/mol) |
|---|---|---|
| CC([SiH3])C(=O)Br.N#CN | -1.8 ± 0.6 | 31.5 ± 0.6 |
| CC([SiH3])C(=O)Br.N=C=N | 1.6 ± 0.6 | 38.7 ± 0.6 |
| C/C([SiH3])=C(\O)Br.N=C=N | 19.6 ± 0.6 | 44.3 ± 0.6 |
| C/C([SiH3])=C(\O)Br.N#CN | 16.2 ± 0.6 | 51.7 ± 0.6 |

---

Start: CC1=C(Cl)CCC(N)C1

| product | reaction energy (kcal/mol) | barrier (kcal/mol) |
|---|---|---|
| C=C(C)C(Cl)CCC=N | 19.1 ± 0.6 | 63.3 ± 0.7 |
| CC1=C(Cl)CCC=C1.N | 14.5 ± 0.6 | 66.5 ± 0.6 |
| C=C(C)C(=C)Cl.C=CN | 42.8 ± 0.6 | 66.9 ± 0.6 |
| C[C@@H]1C[C@]2(N)CC[C@]12Cl | 25.3 ± 0.6 | 79.0 ± 2.1 |
| CC1=C=CCC(N)C1.Cl | 61.0 ± 0.6 | 85.2 ± 0.7 |
| CC/C(Cl)=C(/C)CC=N | 18.0 ± 0.6 | 104.3 ± 0.6 |
| CC(C)=C(Cl)CCC=N | 17.9 ± 0.6 | 105.2 ± 0.6 |

---

Start: CO[C@@]1(N)[C@H](Br)[Si@H](C)ON1C

| product | reaction energy (kcal/mol) | barrier (kcal/mol) |
|---|---|---|
| CN1O[Si@@H](C)[C@@H](Br)C1=N.CO | 11.5 ± 0.8 | 41.4 ± 0.8 |
| CNO[Si@@H](C)[C@@H](Br)C(=N)OC | -2.9 ± 0.8 | 47.9 ± 0.8 |
| C=N[C@@](N)(OC)[C@H](Br)[Si@H](C)O | -35.4 ± 0.8 | 53.4 ± 0.8 |

---

Start: CC[C@@H](C)C[C@@](N)(F)OC

| product | reaction energy (kcal/mol) | barrier (kcal/mol) |
|---|---|---|
| CCC(C)/C=C(\N)OC.F | 21.9 ± 0.7 | 35.6 ± 0.7 |
| CCC(C)CC(=N)OC.F | 7.3 ± 0.7 | 36.3 ± 0.7 |
| CCC(C)CC(=N)F.CO | 16.2 ± 0.7 | 61.5 ± 0.7 |
| CCC(C)C.COC(=N)F | 14.3 ± 0.7 | 102.6 ± 0.7 |

---

Start: COCC(Cl)=C=N

| product | reaction energy (kcal/mol) | barrier (kcal/mol) |
|---|---|---|
| C=C(Cl)C#N.CO | -9.7 ± 0.5 | 44.0 ± 0.5 |
| C=C(Cl)C=N.C=O | -3.4 ± 0.5 | 48.5 ± 0.6 |
| C=C(Cl)C(=N)OC | -27.9 ± 0.5 | 56.2 ± 0.5 |
| COCC1(Cl)C=N1 | 11.1 ± 0.5 | 63.9 ± 0.5 |
| COC=C=C=N.Cl | 16.6 ± 0.5 | 73.3 ± 0.5 |

---

Start: CCC(COC)N(C)CF

| product | reaction energy (kcal/mol) | barrier (kcal/mol) |
|---|---|---|
| CC/C=C/OC.CNCF | 14.8 ± 0.7 | 74.6 ± 0.7 |
| C/C=C\COC.CNCF | 19.7 ± 0.7 | 83.2 ± 0.7 |

---

Start: CC#CN(C)O.CC(S)C#CF

| product | reaction energy (kcal/mol) | barrier (kcal/mol) |
|---|---|---|
| C/C=C(/C(F)=C=C(C)S)N(C)O | -63.2 ± 0.8 | 27.2 ± 0.8 |
| C=C=C(/C(=C/F)C(C)S)N(C)O | -61.9 ± 0.8 | 29.5 ± 0.8 |

---

Start: C=C=C(S)C=C.Clc1cc[nH]c1

| product | reaction energy (kcal/mol) | barrier (kcal/mol) |
|---|---|---|
| C=C[C@@]1(S)C(=C)[C@@H]2N[C@H]1C=C2Cl | -15.1 ± 0.8 | 18.1 ± 0.9 |
| C=C=C(S)[C@@H]1C[C@@H]2N[C@H]1C=C2Cl | -7.2 ± 0.8 | 24.0 ± 0.8 |
| C=C1C(S)=CC[C@@H]2C(Cl)=CN[C@H]12 | -35.9 ± 0.8 | 24.1 ± 0.9 |
| C=C/C(S)=C1\C[C@@H]2C=C(Cl)[C@H]1N2 | -21.1 ± 0.8 | 24.7 ± 0.8 |
| C#C[C@@](S)(C=C)[C@@H]1NC=C[C@H]1Cl | 2.5 ± 0.8 | 47.6 ± 0.8 |

---

Start: Cc1cc(=S)n(Br)s1.SC1CC=CO1

| product | reaction energy (kcal/mol) | barrier (kcal/mol) |
|---|---|---|
| C[C@@H]1SN(Br)C(=S)[C@H]1[C@H]1C=C[C@H](S)O1 | -13.7 ± 1.0 | 38.3 ± 1.0 |
| C[C@@]1([C@@H]2C=C[C@@H](S)O2)CC(=S)N(Br)S1 | -15.1 ± 1.0 | 39.9 ± 1.0 |
| C[C@@H]1SN(Br)C(=S)[C@H]1S[C@@H]1CC=CO1 | -11.2 ± 1.0 | 55.2 ± 2.2 |
| C[C@@H]1C=C(SS[C@H]2CC=CO2)N(Br)S1 | -8.7 ± 1.0 | 57.2 ± 1.0 |